Computed activation energies (gas phase, electronic energies; relative to separate molecules; closed-shell steps only)

CCC(CC)(N=O)OCN

| product | barrier (eV) |
|---|---|
| CCC(CC)(NO)O[C]N | 1.73 ± 0.03 |
| CCC(CC)=NO.NC=O | 1.81 ± 0.03 |
| C=N.CCC(O)(CC)N=O | 2.07 ± 0.03 |

CC(CN)OC=S

| product | barrier (eV) |
|---|---|
| C=CCN.O=CS | 1.87 ± 0.02 |
| C/C=C/N.O=CS | 1.92 ± 0.02 |
| C=CCN.OC=S | 2.88 ± 0.02 |
| C[C@H]1O[C@@H](S)[C@@H]1N | 3.28 ± 0.02 |
| C=N.CCOC=S | 4.97 ± 0.02 |

NCC(N)=C=O.NOC(P)=C=S

| product | barrier (eV) |
|---|---|
| NC/C(N)=C(\[O-])C(P)(C#[S+])ON | 0.46 ± 0.04 |
| NCC(N)(C=O)PC(=C=S)ON | 0.86 ± 0.04 |

CC1=C(N=O)NC(O)CC1

| product | barrier (eV) |
|---|---|
| C/C(CCC=O)=C(/N)N=O | 1.92 ± 0.03 |
| CC(CCC=O)C(=N)N=O | 2.25 ± 0.09 |
| C[C@]12CC[C@H](N/C1=N\O)O2 | 2.52 ± 0.03 |
| CC1=C(N=O)N=CCC1.O | 2.68 ± 0.03 |
| CC(C/C=C/O)C(=N)N=O | 3.69 ± 0.03 |
| CC/C(C)=C(/N=O)NC=O | 3.86 ± 0.03 |
| C[C@H]1CC[C@H](O)N=C1N=O | 4.14 ± 0.09 |

C/C=C1\CON1.N/C=C(\P)CO

| product | barrier (eV) |
|---|---|
| CCC1(OC/C(P)=C/N)CON1 | 1.94 ± 0.04 |

C=C1C[C@H](C)C=N[C@@H]1C

| product | barrier (eV) |
|---|---|
| C[C@@H]1C=N[C@]2(C)C[C@@H]2C1 | 2.93 ± 0.09 |
| CC1=CN2[C@H](C)[C@]2(C)C1 | 3.08 ± 0.03 |
| C[C@H]1C[C@]23C[C@H]1N2[C@@H]3C | 3.23 ± 0.09 |

C1=C2[CH-][O+]12

| product | barrier (eV) |
|---|---|
| C1=COC=1 | 0.02 ± 0.09 |

CC(=C=O)/C=[O+]\C(C)(C)C

| product | barrier (eV) |
|---|---|
| CC1C=[O+]C(C)(C)CC1=O | 2.68 ± 0.02 |